Calculated start, saddle point and product (electronic energies, gas phase; ±0.6 kcal/mol)

CC1=C(N(C)S)C(=S)N1 → CC(=N)C(=C=S)N(C)S (ring opening)

Start (Å)
C 2.029 -0.783 -1.117
C 0.972 0.183 -0.766
C -0.271 0.248 -0.224
N -1.276 -0.614 0.192
C -2.103 -0.137 1.300
S -0.907 -2.258 0.209
C -0.272 1.708 -0.477
S -1.168 3.003 -0.149
N 0.991 1.599 -1.163
H 2.983 -0.471 -0.688
H 2.153 -0.807 -2.202
H 1.785 -1.779 -0.764
H -2.398 0.890 1.100
H -2.986 -0.766 1.363
H -1.561 -0.178 2.249
H -0.060 -2.298 1.265
H 1.723 2.176 -0.757

Saddle point (Å), 19.5 kcal/mol above the start
C 2.031 -0.614 -0.518
C 0.975 0.404 -0.769
C -0.390 0.423 -0.408
N -1.327 -0.539 -0.012
C -1.976 -0.327 1.276
S -1.112 -2.125 -0.514
C -0.625 1.776 -0.585
S -1.417 3.108 -0.311
N 1.155 1.582 -1.357
H 3.006 -0.133 -0.447
H 2.056 -1.315 -1.353
H 1.836 -1.179 0.390
H -2.273 0.719 1.352
H -2.861 -0.955 1.329
H -1.312 -0.570 2.112
H -0.190 -2.562 0.377
H 2.058 2.022 -1.193

Product (Å), 0.4 kcal/mol from the start
C 1.716 -0.426 -0.108
C 0.931 0.777 -0.551
C -0.540 0.658 -0.544
N -1.261 -0.452 -0.022
C -1.379 -0.582 1.421
S -1.445 -1.836 -0.954
C -1.289 1.636 -1.050
S -2.183 2.746 -1.643
N 1.440 1.883 -0.945
H 2.779 -0.196 -0.107
H 1.541 -1.266 -0.781
H 1.424 -0.740 0.894
H -1.502 0.410 1.852
H -2.257 -1.182 1.652
H -0.506 -1.060 1.878
H -0.289 -2.493 -0.704
H 2.455 1.837 -0.917

Changing bonds at start, saddle and product (Å; atoms numbered as listed): C7–N9 1.44, 1.95, 2.74


C=C(/C=C(/N)O)NC → CN/C(C)=C/C(N)=O ([1,5] hydrogen shift)

Start (Å)
C 0.076 2.008 0.454
C -0.505 0.818 0.176
C -0.027 -0.456 0.705
C 1.282 -0.779 0.771
N 1.769 -2.016 1.141
O 2.290 0.035 0.407
N -1.646 0.742 -0.623
C -1.706 -0.267 -1.672
H 0.782 2.102 1.265
H -0.255 2.915 -0.034
H -0.753 -1.215 0.962
H 2.698 -1.977 1.527
H 1.134 -2.559 1.700
H 1.886 0.859 0.092
H -1.929 1.653 -0.948
H -0.929 -0.140 -2.432
H -2.680 -0.211 -2.153
H -1.596 -1.257 -1.241

Saddle point (Å), 8.4 kcal/mol above the start
C 0.294 1.938 0.339
C -0.406 0.726 0.111
C 0.153 -0.511 0.513
C 1.540 -0.599 0.621
N 2.163 -1.809 0.733
O 2.332 0.416 0.521
N -1.541 0.729 -0.623
C -2.154 -0.445 -1.200
H 0.555 2.133 1.374
H -0.067 2.809 -0.198
H -0.416 -1.426 0.472
H 3.109 -1.780 1.064
H 1.607 -2.587 1.039
H 1.620 1.280 0.240
H -1.938 1.626 -0.828
H -1.415 -1.041 -1.735
H -2.920 -0.128 -1.901
H -2.623 -1.074 -0.442

Product (Å), -25.2 kcal/mol from the start
C 0.408 1.995 0.092
C -0.237 0.656 -0.104
C 0.366 -0.530 0.179
C 1.715 -0.630 0.729
N 2.174 -1.920 0.874
O 2.435 0.316 1.021
N -1.510 0.709 -0.582
C -2.274 -0.463 -0.920
H 0.578 2.187 1.149
H -0.227 2.783 -0.315
H -0.163 -1.453 -0.013
H 3.011 -2.024 1.418
H 1.522 -2.682 0.883
H 1.382 2.025 -0.385
H -1.839 1.598 -0.903
H -1.764 -1.075 -1.669
H -3.237 -0.155 -1.318
H -2.448 -1.080 -0.036

Changing bonds at start, saddle and product (Å; atoms numbered as listed): O6–H14 0.97, 1.15, 2.45; C1–H14 2.18, 1.48, 1.09


CCP(CC)C/C=N/C → C/C=P\CC.C=CNC

Start (Å)
C 0.871 1.906 2.222
C 0.108 0.664 1.773
P -1.126 1.040 0.459
C 0.005 1.405 -0.955
C -0.738 1.485 -2.286
C -1.667 -0.697 0.047
C -0.591 -1.585 -0.472
N 0.055 -2.380 0.278
C 1.108 -3.158 -0.345
H 1.524 1.672 3.062
H 0.189 2.697 2.536
H 1.496 2.304 1.422
H -0.453 0.249 2.612
H 0.793 -0.117 1.436
H 0.469 2.369 -0.740
H 0.810 0.667 -1.000
H -0.063 1.755 -3.097
H -1.530 2.233 -2.243
H -1.199 0.532 -2.545
H -2.477 -0.617 -0.679
H -2.076 -1.112 0.968
H -0.353 -1.504 -1.541
H 2.057 -2.920 0.135
H 0.917 -4.216 -0.178
H 1.197 -2.975 -1.422

Saddle point (Å), 43.5 kcal/mol above the start
C 1.391 1.038 1.645
C -0.070 0.646 1.714
P -1.287 1.012 0.546
C -0.294 1.462 -0.952
C -1.149 1.579 -2.210
C -1.935 -0.939 -0.073
C -0.727 -1.565 -0.405
N 0.152 -1.829 0.570
C 1.513 -2.196 0.204
H 1.992 0.426 2.321
H 1.554 2.079 1.936
H 1.805 0.916 0.645
H -0.468 0.555 2.723
H 0.078 -1.027 1.312
H 0.168 2.424 -0.722
H 0.522 0.756 -1.109
H -0.558 1.939 -3.051
H -1.977 2.271 -2.057
H -1.573 0.616 -2.492
H -2.644 -0.765 -0.871
H -2.397 -1.224 0.863
H -0.381 -1.603 -1.436
H 2.211 -1.707 0.876
H 1.649 -3.273 0.289
H 1.750 -1.893 -0.820

Product (Å), 28.9 kcal/mol from the start
C 1.367 1.145 1.925
C -0.118 1.238 2.097
P -1.334 1.474 0.978
C -0.458 1.582 -0.652
C -1.452 1.868 -1.773
C -1.840 -1.901 -0.750
C -0.550 -2.258 -0.729
N 0.375 -1.941 0.254
C 1.758 -1.809 -0.162
H 1.743 0.206 2.337
H 1.861 1.947 2.476
H 1.670 1.209 0.883
H -0.471 1.153 3.121
H 0.061 -1.212 0.878
H 0.300 2.365 -0.602
H 0.055 0.636 -0.840
H -0.947 1.936 -2.735
H -1.978 2.807 -1.601
H -2.198 1.075 -1.841
H -2.488 -2.272 -1.527
H -2.269 -1.272 0.018
H -0.148 -2.895 -1.510
H 2.392 -1.689 0.713
H 2.063 -2.723 -0.670
H 1.935 -0.967 -0.841

Changing bonds at start, saddle and product (Å; atoms numbered as listed): C2–H14 1.09, 1.73, 2.74; P3–C6 1.87, 2.15, 3.83; N8–H14 2.65, 1.09, 1.01